Calculated reactions, lowest barriers found (gas phase, electronic energies; reactants and products apart)

From C=COC.FC(F)c1ccco1
* CO[C@H]1C[C@@]2(C(F)F)C=C[C@@H]1O2, barrier 109 ± 4 kJ/mol, ΔE -53 ± 4 kJ/mol  ([4+2] cycloaddition)
* CO[C@H]1C[C@H]2C=C[C@]1(C(F)F)O2, barrier 119 ± 4 kJ/mol, ΔE -45 ± 4 kJ/mol  ([4+2] cycloaddition)
* CO[C@H](C)[C@H]1C=COC1=C(F)F, barrier 216 ± 4 kJ/mol, ΔE 7 ± 4 kJ/mol  (addition)
* CO/C=C\C1(C(F)F)C=CCO1, barrier 219 ± 4 kJ/mol, ΔE -16 ± 4 kJ/mol  (addition)
* C[C@H]1C=CO[C@]1(CC=O)C(F)F, barrier 280 ± 9 kJ/mol, ΔE -114 ± 4 kJ/mol
* COC(C)c1coc(C(F)F)c1, barrier 348 ± 4 kJ/mol, ΔE -100 ± 4 kJ/mol  (addition)

From Br.C#CC=O
* OC=C=CBr, barrier 77 ± 1 kJ/mol, ΔE -54 ± 2 kJ/mol  (addition)
* C#CC(O)Br, barrier 81 ± 1 kJ/mol, ΔE -47 ± 2 kJ/mol  (addition)
* C=C(Br)C=O, barrier 170 ± 2 kJ/mol, ΔE -152 ± 2 kJ/mol  (addition)
* C=C=COBr, barrier 181 ± 8 kJ/mol, ΔE 96 ± 2 kJ/mol  (addition)

From C=P(C)(C)C.O=CCCO
* CP(C)(C)(C)O/C=C\CO, barrier 45 ± 3 kJ/mol, ΔE -66 ± 3 kJ/mol  (addition)
* COCCC=O.CP(C)C, barrier 164 ± 3 kJ/mol, ΔE -63 ± 3 kJ/mol